Lowest calculated barriers found (electronic energies, gas phase; relative to separate molecules; products apart, ions in contact; closed-shell steps only; machine-learned potential)

{"reactant": "C=NC1CN(N)CN1", "reactions_ev": [{"product": "C/N=C/CN(N)C=N", "barrier": 2.51, "reaction_energy": -0.21, "error": 0.02}, {"product": "C=N.NN1CC=NC1", "barrier": 2.61, "reaction_energy": 0.73, "error": 0.03}, {"product": "C1NC2CN(CN2)N1", "barrier": 2.65, "reaction_energy": -0.22, "error": 0.02}]}
{"reactant": "COC1(CO)COCS1", "reactions_ev": [{"product": "CO.OCC1=COCS1", "barrier": 3.16, "reaction_energy": 0.78, "error": 0.03, "type": "loss of methanol"}, {"product": "COCC1(O)COCS1", "barrier": 3.65, "reaction_energy": -0.02, "error": 0.03}, {"product": "[CH]SC(CO)(CO)OC", "barrier": 3.85, "reaction_energy": 2.58, "error": 0.03}, {"product": "C=O.COC1COCS1", "barrier": 4.13, "reaction_energy": 0.93, "error": 0.03, "type": "loss of formaldehyde"}]}
{"reactant": "CC1(O)C(=O)NC=C1F", "reactions_ev": [{"product": "C/C(C(=O)O)=C(\\F)C=N", "barrier": 2.05, "reaction_energy": -0.05, "error": 0.03}, {"product": "CC1(O)C(F)=CN=C1O", "barrier": 2.4, "reaction_energy": 0.57, "error": 0.03, "type": "[1,3] hydrogen shift"}, {"product": "CC1([O-])C(=O)[NH2+]C=C1F", "barrier": 2.44, "reaction_energy": 2.4, "error": 0.03, "type": "[1,4] hydrogen shift"}, {"product": "C[C@]1([O-])C(=O)[NH+]=C[C@@H]1F", "barrier": 2.99, "reaction_energy": 2.09, "error": 0.03, "type": "[1,3] hydrogen shift"}, {"product": "CC1=C(F)C=NC1=O.O", "barrier": 3.07, "reaction_energy": 0.7, "error": 0.03, "type": "loss of water"}, {"product": "C[C@]12O[C@@]1(F)CNC2=O", "barrier": 3.38, "reaction_energy": 0.11, "error": 0.03}]}
{"reactant": "CC(NC(O)=S)S[SiH2]N", "reactions_ev": [{"product": "CC(NC(=O)S)S[SiH2]N", "barrier": 1.37, "reaction_energy": 0.2, "error": 0.03, "type": "[1,3] hydrogen shift"}, {"product": "CC(/N=C(\\O)S)S[SiH2]N", "barrier": 1.96, "reaction_energy": 0.7, "error": 0.03, "type": "[1,3] hydrogen shift"}, {"product": "CC(N)S[SiH2]N.O=C=S", "barrier": 2.1, "reaction_energy": 0.23, "error": 0.03}, {"product": "C/C=N/C(O)=S.N[SiH2]S", "barrier": 2.29, "reaction_energy": 1.26, "error": 0.03}, {"product": "C=CS[SiH2]N.N=C(O)S", "barrier": 2.58, "reaction_energy": 1.68, "error": 0.03}, {"product": "CC(N=C=S)S[SiH2]N.O", "barrier": 2.67, "reaction_energy": 0.88, "error": 0.03, "type": "loss of water"}]}
{"reactant": "C/N=C1\\NNCC1Cl", "reactions_ev": [{"product": "C=NC1=NNCC1Cl.[H][H]", "barrier": 2.58, "reaction_energy": 1.21, "error": 0.02, "type": "loss of hydrogen"}, {"product": "C=NC1=CCNN1.Cl", "barrier": 2.84, "reaction_energy": 0.98, "error": 0.02, "type": "loss of hydrogen chloride"}, {"product": "CNC1=C(Cl)CNN1", "barrier": 2.88, "reaction_energy": 0.31, "error": 0.02, "type": "[1,3] hydrogen shift"}]}
{"reactant": "C=C=C(CCCl)OCN", "reactions_ev": [{"product": "C=CC(=O)CCCl.C=N", "barrier": 1.62, "reaction_energy": -0.2, "error": 0.03}, {"product": "CC#CCCCl.NC=O", "barrier": 2.01, "reaction_energy": -0.45, "error": 0.03}]}
{"reactant": "B[C@H]1[C@H](C)[Si@@]1(C)CC", "reactions_ev": [{"product": "BC[Si](C)(C=C)CC", "barrier": 3.17, "reaction_energy": -0.35, "error": 0.02}]}
{"reactant": "N=CNC#CO.NC1=N[SiH2]1", "reactions_ev": [{"product": "N=C1N[SiH2]1.N=CNC=C=O", "barrier": -0.43, "reaction_energy": -0.79, "error": 0.03}, {"product": "NC1=[SiH]N1C(N)NC#CO", "barrier": 1.28, "reaction_energy": -0.13, "error": 0.03, "type": "addition"}]}
{"reactant": "COCO/C(=C\\C=[SH+])OC", "reactions_ev": [{"product": "CO/C(=C/CS)O/C=[O+]\\C", "barrier": 2.08, "reaction_energy": 0.7, "error": 0.03, "type": "[1,5] hydrogen shift"}, {"product": "C=O.COC(=CC=[SH+])OC", "barrier": 2.92, "reaction_energy": 0.68, "error": 0.03, "type": "loss of formaldehyde"}, {"product": "C=O.C[O+](C)C(=O)/C=C\\S", "barrier": 3.14, "reaction_energy": 1.02, "error": 0.03, "type": "loss of formaldehyde"}]}
{"reactant": "COC(C)C(=O)/C=C(\\C)O", "reactions_ev": [{"product": "C=C(O)/C=C(\\O)C(C)OC", "barrier": 1.37, "reaction_energy": 0.47, "error": 0.02, "type": "[1,5] hydrogen shift"}, {"product": "COC(C)C(=O)CC(C)=O", "barrier": 2.41, "reaction_energy": -0.22, "error": 0.02, "type": "[1,3] hydrogen shift"}, {"product": "C=CC(=O)/C=C(\\C)O.CO", "barrier": 3.26, "reaction_energy": 0.8, "error": 0.02, "type": "loss of methanol"}, {"product": "C[C@H](O)/C=C1\\OCO[C@H]1C", "barrier": 3.33, "reaction_energy": 0.2, "error": 0.02}, {"product": "C=COC.CC(O)C=C=O", "barrier": 3.45, "reaction_energy": 1.54, "error": 0.02}, {"product": "C=C=CC(=O)C(C)OC.O", "barrier": 3.79, "reaction_energy": 1.48, "error": 0.02, "type": "loss of water"}]}
{"reactant": "SC/N=N\\S", "reactions_ev": [{"product": "C=S.N#N.S", "barrier": 0.78, "reaction_energy": -1.59, "error": 0.02}, {"product": "N#N.SCS", "barrier": 1.04, "reaction_energy": -2.56, "error": 0.09, "type": "loss of nitrogen"}, {"product": "S.[N-]=NC=[SH+]", "barrier": 1.17, "reaction_energy": 0.59, "error": 0.02, "type": "loss of hydrogen sulfide"}, {"product": "C=NN=S.S", "barrier": 1.73, "reaction_energy": 1.27, "error": 0.02, "type": "loss of hydrogen sulfide"}]}
{"reactant": "N[C@H]1[C@@H]2CCCC[C@H]12", "reactions_ev": [{"product": "NCC1C=CCCC1", "barrier": 2.84, "reaction_energy": -0.35, "error": 0.02}, {"product": "NC=C1CCCCC1", "barrier": 3.03, "reaction_energy": -0.56, "error": 0.09}, {"product": "NCC1=CCCCC1", "barrier": 3.05, "reaction_energy": -0.42, "error": 0.03}, {"product": "[NH3+][C@H]1[C-]2CCCC[C@@H]21", "barrier": 3.24, "reaction_energy": 3.18, "error": 0.02, "type": "[1,3] hydrogen shift"}, {"product": "N=CC1CCCCC1", "barrier": 3.39, "reaction_energy": -0.61, "error": 0.02}]}